Isomers, calculated energies in kcal/mol (gas phase, electronic energies; best shapes found; from a machine-learned potential, ±0.7 kcal/mol)

C/N=C(/N)CO < CC(=N)N(C)O < C=C(N)N(C)O < C=C([NH-])[NH+](C)O
0.0, 27.5, 38.9, 66.3

CC(=N)C(=N)NC(=O)CS < CC1=C(NC(=O)CS)NN1 < CC1=[NH+][N-]C1NC(=O)CS < CC1[N-]N/C1=[NH+]/C(=O)CS < CC1=C(/N=C(\[O-])CS)[NH2+]N1 < C[C@]12NN=C1N[C@H](CS)O2
0.0, 45.6, 65.3, 67.5, 67.7, 70.1